Computed barriers and reaction energies (electronic energies, gas phase; from a machine-learned potential, ±0.5 kcal/mol)

reactant: C[CH2:1][C:2](=O)[B:3](C)[SiH3]
product: C[CH2:1][B-:3](C)([SiH3])[C:2]#[O+]
bonds: broken C1–C2; formed C1–B3
barrier: 8.8 kcal/mol
reaction energy: -15.6 kcal/mol

reactant: CC[C:1](=[O:2])[B:3](C)[SiH3:4]
product: CC[C:1]1([SiH3:4])[O:2][B:3]1C
bonds: broken B3–Si4; formed C1–Si4, O2–B3
barrier: 30.2 kcal/mol
reaction energy: -21.3 kcal/mol

reactant: CC[C:1](=[O:2])[B:3](C)[SiH3:4]
product: CC[CH:1]1[O:2][B:3](C)[SiH2:4]1
bonds: broken C1–B3, Si4–H5; formed C1–Si4, C1–H5, O2–B3
barrier: 30.9 kcal/mol
reaction energy: -28.6 kcal/mol

reactant: CCC(B(C)[SiH3:2])=[O:1]
product: CCC([B-](C)=[SiH2:2])=[OH+:1]
bonds: broken Si2–H3; formed O1–H3
barrier: 38.3 kcal/mol
reaction energy: 15.3 kcal/mol

reactant: CC[C:1](=[O:2])[B:3]([SiH3])[CH3:4]
product: CC[C:1]1([CH3:4])[O:2][B:3]1[SiH3]
bonds: broken B3–C4; formed C1–C4, O2–B3
barrier: 43.7 kcal/mol
reaction energy: -11.8 kcal/mol


reactant: C/[C:1](CCCl)=N/[CH:2]1C(=[O:4])[CH2:3]1
product: C[C:1]1(CCCl)N=[CH:2]C(=[CH2:3])[O:4]1
bonds: broken C2–C3; formed C1–O4
barrier: 14.1 kcal/mol
reaction energy: -36.9 kcal/mol

reactant: C/C(=N/[CH:2]1C[C:3]1=O)[CH2:1]CCl
product: CC(/N=[CH:2]/C[CH:3]=O)=[CH:1]\CCl
bonds: broken C1–H4, C2–C3; formed C3–H4
barrier: 55.1 kcal/mol
reaction energy: -20.6 kcal/mol

reactant: O=C1CC1/[N:2]=C(\CCCl)[CH3:1]
product: O=C1CC1[NH:2]C(CCCl)=[CH2:1]
bonds: broken C1–H3; formed N2–H3
barrier: 66.5 kcal/mol
reaction energy: 4.0 kcal/mol